Computed reactions, easiest found (gas phase, electronic energies; relative to separate molecules; products apart, ions in contact; closed-shell steps only)

CC(C)(C)C/C=C/CON=O

| product | barrier (kJ/mol) | reaction energy (kJ/mol) |
|---|---|---|
| CC(C)(C)C/C=C/C=O.N=O | 164 ± 3 | 34 ± 3 |
| C=CC(CC(C)(C)C)ON=O | 186 ± 3 | 4 ± 3 |
| CC(C)(C)C[C@@H](N=O)[C@H]1CO1 | 193 ± 3 | 34 ± 3 |
| C=C=CCC(C)(C)C.O=NO | 292 ± 3 | 113 ± 3 |

* * *

C=CC1(CCO)CO1

| product | barrier (kJ/mol) | reaction energy (kJ/mol) |
|---|---|---|
| C=C[C-](CCO)[O+]=C | 229 ± 1 | 154 ± 1 |
| C=C/C(=C/CO)CO | 262 ± 2 | -44 ± 1 |
| C=CC1(C=C)CO1.O | 291 ± 1 | 53 ± 1 |
| C=C=C(CO)CCO | 306 ± 1 | 5 ± 1 |
| C=CC1(C)CO1.C=O | 397 ± 1 | 75 ± 1 |

* * *

F[C@@H]1CC[C@]12CO2

| product | barrier (kJ/mol) | reaction energy (kJ/mol) |
|---|---|---|
| OCC1=CCC1F | 293 ± 2 | -23 ± 2 |
| OCC1=C(F)CC1 | 304 ± 2 | -29 ± 2 |

* * *

CC(C)C/C=C/CC(=O)N=[N+]=[N-]

| product | barrier (kJ/mol) | reaction energy (kJ/mol) |
|---|---|---|
| CC(C)C/C=C/CN=C=O.N#N | 114 ± 4 | -218 ± 4 |
| CC(C)C/C=C/C1NN=NC1=O | 276 ± 4 | 14 ± 4 |

* * *

CN(C)CC=N.[O-]/C=C1/[S+]2OC12S

| product | barrier (kJ/mol) | reaction energy (kJ/mol) |
|---|---|---|
| CN(C)CC=[NH2+].O=CC1=C([S-])OS1 | -25 ± 4 | -51 ± 4 |

* * *

O=C1C(F)C2=CCP1O2

| product | barrier (kJ/mol) | reaction energy (kJ/mol) |
|---|---|---|
| OC1=P23C=CC2(O3)C1F | 199 ± 3 | 144 ± 3 |

* * *

CC(C)(C)C/C=C/CC(=O)N=[N+]=[N-]

| product | barrier (kJ/mol) | reaction energy (kJ/mol) |
|---|---|---|
| CC(C)(C)C/C=C/CN=C=O.N#N | 117 ± 4 | -219 ± 4 |

* * *

C=C(F)N=C=O.N=c1cc[nH]s1

| product | barrier (kJ/mol) | reaction energy (kJ/mol) |
|---|---|---|
| C=C(F)/N=C([O-])/[NH+]=c1\cc[nH]s1 | 24 ± 4 | -1 ± 4 |
| N=C1SN[C@@H]2C(=O)N=C(F)C[C@H]12 | 126 ± 4 | -123 ± 4 |
| C/C(F)=N\C(=O)c1c[nH]sc1=N | 145 ± 4 | -114 ± 4 |
| O=C=N[C@@]1(F)CNC2=C[C@H]1NS2 | 217 ± 4 | 129 ± 4 |
| CC(F)(N=C=O)n1ccc(=N)s1 | 220 ± 9 | -107 ± 4 |